Calculated relative energies of isomers, kJ/mol (gas phase, no zero-point energy; best shapes found; from a machine-learned potential, ±1.6 kJ/mol)

| isomer | energy |
|---|---|
| O=CNCF | 0 |
| C=NC(O)F | 68 |
| OC/N=C/F | 83 |
| FC1NCO1 | 119 |

| isomer | energy |
|---|---|
| O=C=N[BH2-]C#[O+] | 0 |
| O=C=NC1BO1 | 94 |
| BC(=O)N=C=O | 133 |
| O=C/N=C1\BO1 | 166 |